Loss of ammonia, calculated barrier (electronic energies, gas phase; closed-shell steps only; machine-learned potential, ±3 kJ/mol)

barrier in kJ/mol
C[C@@](F)(ON)[C@](N)(O)F → CC(F)(ON)C(=O)F.N: 149
CC(=C=O)[C@@H](C)[C@@](N)(O)CO → CC(=C=O)C(C)C(=O)CO.N: 185
CC1=C(SN)CO1 → C=C1OCC1=S.N: 197
C/N=C(\C)C#CNCN → C=NC#C/C(C)=N/C.N: 199
COCC(N)N → COCC=N.N: 233
CSC1(N)OCC=C1F → CSc1occc1F.N: 281
C=CCCCOC(C)N → C=CCCCOC=C.N: 314
C=C(C)CC(C)(N)CCF → C=C(C)/C=C(\C)CCF.N: 315
C/N=C(\C)CC(N)F → C/N=C(C)/C=C\F.N: 318
C[C@@]12C[C@@H]1[C@@H]2ON → C[C@@]12C[C@@H]1C2=O.N: 329